Computed reactions and their energies (gas phase, no zero-point energy; products apart; from a machine-learned potential, ±3 kJ/mol)

**CC(C)CC[Se](C)=O**

| product | reaction energy (kJ/mol) | kind |
|---|---|---|
| CC(C)C[CH-][Se+](C)O | 80 | [1,3] hydrogen shift |
| [CH2-][Se+](C)OCC(C)C | 115 | [1,3] shift of a group |

**CCO/C(CC)=C(\C)N**

| product | reaction energy (kJ/mol) | kind |
|---|---|---|
| C=C.CCC(=O)C(C)N | 28 | loss of ethylene |
| CCOC(CC)C(C)=N | -18 | [1,3] hydrogen shift |
| C.C=C(OCC)C(C)=N | 49 | loss of methane |
| CC=C=C(C)N.CCO | 121 | loss of ethanol |
| C.CCOC(=C=N)CC | 125 | loss of methane |